Calculated reaction energies (gas phase, electronic energies; reactants and products apart; closed-shell steps only; machine-learned potential)

From N[C@@H]1OC2=COC[C@@H]21

| product | reaction energy (kJ/mol) | kind |
|---|---|---|
| N/C=C\COC=C=O | -34 ± 2 |  |
| N[C@@H]1O[C@]2(C=O)C[C@H]12 | -53 ± 2 | [1,3] shift of a group |

From COC(=O)CC(C=O)C=O

| product | reaction energy (kJ/mol) | kind |
|---|---|---|
| COC1=C[C@@H](C=O)[C@H](O)O1 | 82 ± 2 |  |
| COC1=C[C@@H](C=O)[C@@H](O)O1 | 87 ± 2 |  |
| COC(=O)C/C(C=O)=C/O | -17 ± 2 | [1,3] hydrogen shift |
| COC(=O)CCC=O.[C-]#[O+] | -8 ± 2 | loss of carbon monoxide |
| CO/C(O)=C/C(C=O)C=O | 107 ± 2 | [1,3] hydrogen shift |
| CO[C@@H]1OC(=O)C[C@H]1C=O | -14 ± 2 |  |
| C=O.O=CC(C=O)C[C]O | 374 ± 2 | loss of formaldehyde |

From C=c1onc(C)c1=C

| product | reaction energy (kJ/mol) | kind |
|---|---|---|
| CC1=NOC2=C1CC2 | 72 ± 2 | ring closure (ring of 4) |
| C=C1C/C1=C(\C)N=O | 243 ± 9 | [1,5] shift of a group |
| C#CC(=C)/C(C)=N\O | 144 ± 2 |  |

From COCC(C)C=O

| product | reaction energy (kJ/mol) | kind |
|---|---|---|
| C=C(C)C=O.CO | 47 ± 1 | loss of methanol |
| C/C=C/OC.C=O | 114 ± 1 | loss of formaldehyde |
| C/C=C\OC.C=O | 119 ± 1 | loss of formaldehyde |
| COC/C(C)=C\O | 19 ± 1 | [1,3] hydrogen shift |
| CO[C@@H]1[C@H](C)[C@H]1O | 79 ± 1 |  |
| C[C@@H]1COC[C@@H]1O | -36 ± 1 |  |
| C=CCOC.C=O | 139 ± 1 | loss of formaldehyde |
| C/C=C/OCOC | 49 ± 1 | [1,3] shift of a group |
| C[C@@H]1COC[C@H]1O | -37 ± 1 |  |
| C=O.CC(C)C=O | 34 ± 1 | loss of formaldehyde |
| C.COCC=C=O | 83 ± 1 | loss of methane |

From C=[O+][O-].COCCC(=O)OO

| product | reaction energy (kJ/mol) | kind |
|---|---|---|
| COCCC1(OO)OCOO1 | -169 ± 2 | [3+2] cycloaddition |
| COCCC(=O)[O+]([O-])COO | 7 ± 2 | addition |
| COCCC1(O)OOCOO1 | -173 ± 2 |  |
| COC/C=C(/OO)OCOO | -77 ± 2 | addition |
| COCCC1(OO)COOO1 | 42 ± 2 | [3+2] cycloaddition |

From NCCC(Br)C=O

| product | reaction energy (kJ/mol) | kind |
|---|---|---|
| O[C@@H]1NCC[C@H]1Br | -33 ± 2 |  |
| NCC[C@@H]1O[C@@H]1Br | 94 ± 2 |  |
| C=CN.O/C=C/Br | 136 ± 2 |  |
| C=CC(Br)C=O.N | 73 ± 2 | loss of ammonia |
| NCC/C(Br)=C\O | 43 ± 2 | [1,3] hydrogen shift |
| O=CNCCCBr | -63 ± 2 |  |

From CC1(NCN)N=CNCC1=O

| product | reaction energy (kJ/mol) | kind |
|---|---|---|
| C=NC1(C)N=CNCC1=O.N | 60 ± 3 | loss of ammonia |
| C/C(=N/CN)C(=O)CNC=N | 34 ± 3 |  |
| CC1(NCN)N=CNC=C1O | 6 ± 3 | [1,3] hydrogen shift |
| C/C(=N\C=N/CC=O)NCN | 38 ± 3 |  |

From O=CC(F)CC(F)F

| product | reaction energy (kJ/mol) | kind |
|---|---|---|
| F.O=C/C=C/C(F)F | 49 ± 2 | loss of hydrogen fluoride |
| F.O=C/C=C\C(F)F | 61 ± 2 | loss of hydrogen fluoride |
| F.O=CC(F)/C=C/F | 99 ± 2 | loss of hydrogen fluoride |
| F.O=CC(F)/C=C\F | 102 ± 2 | loss of hydrogen fluoride |
| O/C=C(/F)CC(F)F | 40 ± 2 | [1,3] hydrogen shift |
| C=C(F)F.O/C=C/F | 177 ± 2 |  |
| F.O=C=CCC(F)F | 46 ± 2 | loss of hydrogen fluoride |